Lowest calculated barriers found (gas phase, no zero-point energy; reactants and products apart; closed-shell steps only; ±0.6 kcal/mol)

**C=C(N)N(C)CO**
→ C/N=C(\C)N.C=O: reaction energy 10.5 kcal/mol, activation energy 34.9 kcal/mol  (loss of formaldehyde)
→ C=C(N)NC.C=O: reaction energy 18.1 kcal/mol, activation energy 43.2 kcal/mol  (loss of formaldehyde)
→ C=C([NH-])[NH+](C)CO: reaction energy 33.5 kcal/mol, activation energy 49.7 kcal/mol  ([1,3] hydrogen shift)
→ CC(=N)N(C)CO: reaction energy -11.6 kcal/mol, activation energy 55.3 kcal/mol  ([1,3] hydrogen shift)

---

**CS/C(N)=C(/C=N)C(C)(O)Cl**
→ CSC(=N)/C(=C\N)C(C)(O)Cl: reaction energy -5.9 kcal/mol, activation energy 9.9 kcal/mol  ([1,5] hydrogen shift)
→ CS/C(N)=C(/C=N)C(C)=O.Cl: reaction energy 2.9 kcal/mol, activation energy 12.3 kcal/mol  (loss of hydrogen chloride)
→ CSC(=N)[C@@H](C(C)=O)[C@H](N)Cl: reaction energy -11.3 kcal/mol, activation energy 56.3 kcal/mol

---

**COC(=C=N)C(C)=O**
→ COC1=C(C)OC1=N: reaction energy 8.9 kcal/mol, activation energy 23.6 kcal/mol  (ring closure (ring of 4))
→ CO/C(C#N)=C(\C)O: reaction energy -18.9 kcal/mol, activation energy 27.0 kcal/mol  ([1,5] hydrogen shift)
→ COC1(C(C)=O)C=N1: reaction energy 10.7 kcal/mol, activation energy 62.5 kcal/mol
→ C=C(O)C(=C=N)OC: reaction energy 13.2 kcal/mol, activation energy 67.0 kcal/mol  ([1,3] hydrogen shift)

---

**C/N=C\C(C)(Cl)C#CC(C)C**
→ C=N[C@@H]1/C(=C/C(C)C)[C@]1(C)Cl: reaction energy 2.8 kcal/mol, activation energy 48.5 kcal/mol

---

**C/N=C(/C)SC.CP1C(=O)C1S**
→ CS/C(C)=[N+](\C)P(C)/C([O-])=C\S: reaction energy -11.6 kcal/mol, activation energy 2.5 kcal/mol
→ C=N[C@@](C)(O[C@H]1[C@@H](S)P1C)SC: reaction energy -9.3 kcal/mol, activation energy 32.7 kcal/mol  (addition)

---

**C[C@](O)(SN)[C@](C)(S)Cl**
→ C=C(S)C(C)(O)SN.Cl: reaction energy 16.4 kcal/mol, activation energy 41.9 kcal/mol  (loss of hydrogen chloride)
→ CC(=S)C(C)(O)SN.Cl: reaction energy 8.4 kcal/mol, activation energy 48.3 kcal/mol  (loss of hydrogen chloride)
→ CC(=O)C(C)(S)Cl.NS: reaction energy 13.9 kcal/mol, activation energy 51.3 kcal/mol
→ C[C@@](S)(Cl)[C@](C)(N)SO: reaction energy 5.6 kcal/mol, activation energy 72.1 kcal/mol

---

**CC12CCN(CC1)[SiH2]N2**
→ C=C1CCN([SiH2]N)CC1: reaction energy -1.0 kcal/mol, activation energy 76.6 kcal/mol
→ CC(=N)CCN1CC[SiH2]1: reaction energy 30.7 kcal/mol, activation energy 82.8 kcal/mol
→ CCN1CCC(C)=N[SiH2]1: reaction energy 5.2 kcal/mol, activation energy 99.2 kcal/mol
→ C1CN2CCC1CN[SiH2]2: reaction energy 0.4 kcal/mol, activation energy 101.6 kcal/mol
→ CC1(N=[SiH2])CCNCC1: reaction energy 49.3 kcal/mol, activation energy 103.3 kcal/mol

---

**CC1OCPO1.O=C=C1C2NN12**
→ C[C@@H]1OCP([C@@]2(C=O)[C@H]3NN32)O1: reaction energy -46.2 kcal/mol, activation energy 24.0 kcal/mol  (addition)